Loss of water: 6 computed examples (gas phase, no zero-point energy; products apart; closed-shell steps only; machine-learned potential, ±2 kJ/mol)

(barrier, reaction energy; kJ/mol)
CCOC(COC)C(O)O | CCOC(C=O)COC.O | 196 | 57
C[C@H]1C=N[C@@H](O)CO1 | CC1C=NC=CO1.O | 324 | 49
CCC(N)(O)PC | CCC(=N)PC.O | 214 | 44
CP(C)[SiH2]CCC(=O)O | CP(C)[SiH2]CC=C=O.O | 337 | 159
C[Si](C)(C)[SiH2]CC(=O)O | C[Si](C)(C)[SiH2]C=C=O.O | 313 | 127
CCC(N)(O)PC | CC/C(N)=P/C.O | 210 | 30